Isomers, calculated energies in kJ/mol (gas phase, no zero-point energy; best shapes found; from a machine-learned potential)

N=C1SC1=S  0
S=CC#[N+][S-]  30 ± 2
S=C1N=C1S  44 ± 2
[CH]SSC#N  64 ± 2
S=CC1=NS1  82 ± 2
[S-]C12C=S1#[N+]2  148 ± 9

C=C=C(C)/C=C/[SiH3]  0
C#C/C(C)=C\C[SiH3]  4 ± 2
C=C=C(C)C1C[SiH2]1  51 ± 2

CC(C)=CC(C)(F)NC=O  0
C=C(C)[C@H]1OCN[C@@]1(C)F  60 ± 3
C=N[C@@](C)(F)[C@H](O)C(=C)C  95 ± 3
CC(C)=COC/N=C(\C)F  108 ± 3

O=C=NCC=S  0
N#CSCC=O  15 ± 2
N#COC1CS1  102 ± 2
C=C(S)OC#N  112 ± 2
N#CO/C=C/S  113 ± 2
[C-]#[N+]SCC=O  134 ± 2